[R]CN(C)[N+](=O)[O-]: calculated barriers against R (electronic energies, gas phase; products apart; lowest routes found; machine-learned potential)

R = tert-butyl: CN(CC(C)(C)C)[N+](=O)[O-] → C=NCC(C)(C)C.O=NO

| R | barrier (kcal/mol) | reaction energy (kcal/mol) |
|---|---|---|
| 4-fluorophenyl | 51.2 ± 0.9 | +5.0 ± 0.9 |
| oxiranyl | 51.8 ± 0.6 | +4.8 ± 0.6 |
| 4-(trifluoromethyl)phenyl | 51.9 ± 1.1 | +5.2 ± 1.1 |
| carbamoyl | 53.0 ± 0.6 | +3.5 ± 0.6 |
| cyclopropyl | 52.1 ± 0.6 | +5.8 ± 0.6 |
| isopropyl | 51.7 ± 0.7 | +5.0 ± 0.6 |
| dimethylamino | 52.3 ± 0.6 | +5.5 ± 0.6 |
| methyl | 51.8 ± 0.5 | +5.5 ± 0.5 |
| methoxycarbonyl | 53.0 ± 0.7 | +7.2 ± 0.7 |
| methylsulfonyl | 51.9 ± 0.7 | +3.8 ± 0.7 |
| trifluoromethoxy | 50.8 ± 0.8 | +2.9 ± 0.8 |
| tert-butyl | 51.7 ± 0.7 | +4.8 ± 0.7 |
| phenoxy | 50.8 ± 0.9 | +3.2 ± 0.9 |
| benzyl | 53.0 ± 0.9 | +6.0 ± 0.9 |
| methoxy | 51.9 ± 0.6 | +6.0 ± 0.6 |
| nitro | 52.5 ± 0.6 | +5.3 ± 0.6 |
| chloro | 50.7 ± 0.5 | +3.4 ± 0.5 |
| cyanomethyl | 51.8 ± 0.6 | +4.1 ± 0.6 |
| cyano | 50.0 ± 0.6 | +1.7 ± 0.6 |
| trifluoromethyl | 51.6 ± 0.7 | +2.9 ± 0.7 |
| hydroxy | 52.9 ± 0.5 | +8.1 ± 0.5 |
| bromo | 50.8 ± 0.5 | +3.5 ± 0.5 |
| H | 51.9 ± 0.5 | +5.0 ± 0.4 |
| ethyl | 51.9 ± 0.6 | +5.4 ± 0.6 |
| aminomethyl | 53.0 ± 0.6 | +4.7 ± 0.6 |